Loss of methylamine, calculated barrier and reaction energy (gas phase, electronic energies; products apart; closed-shell steps only; ±3 kJ/mol)

barrier, reaction energy in kJ/mol
CN[C@@H]1C[C@H](O)C[C@H]1C → CC1=CCC(O)C1.CN: 320, 76
C=CC(N)(CN)P(C)N → C=CC(=N)P(C)N.CN: 439, 87
CNN1CC(=O)C1 → CN.O=C1C=NC1: 209, -10
C/C(Cl)=C(\O)CN → CC(Cl)=C=O.CN: 410, 127
CNC(O)C1(C)CC1 → CC1(C=O)CC1.CN: 153, 44
CC/C=C(/C)C(C)(C)NC → C=C(C)/C(C)=C\CC.CN: 292, 60
CN[C@@H]1CC[C@@H](C)NN1 → CC1CC=CNN1.CN: 311, 72